[R]CC=C=O with hydrogen sulfide (addition): calculated barriers for 5 substituents R (gas phase, electronic energies; relative to separate molecules; lowest routes found; ±0.6 kcal/mol)

R = phenyl: O=C=CCc1ccccc1.S → O=C(S)CCc1ccccc1

R,barrier / kcal/mol,reaction energy / kcal/mol
phenyl,33,-32
H,34,-32
acetyl,34,-32
cyano,34,-34
2-oxopropyl,35,-32